Calculated relative energies of isomers, kcal/mol (gas phase, electronic energies; best shapes found; ±0.5 kcal/mol)

isomer,energy
CC[C@@H](C)[C@@](N)(S)N=N,0.0
CC[C@@H](C)[C@@]([NH3+])([S-])N=N,15.0
CC[C@@H](C)[C@@](N)([S-])[NH+]=N,16.9

isomer,energy
O=CC1CCCS1,0.0
O/C=C1\CCCS1,8.5
C=CCC(S)C=O,20.3
O[C@@H]1[C@H]2CS[C@@H]1C2,21.5
O/C=C\CCC=S,26.9

isomer,energy
N=CSC1CC1=N,0.0
S=CNN=C1CC1,7.8
C1NN=C2CC2S1,12.5
[C-]#[N+]NCSC=C,19.6

isomer,energy
F[SiH2]CCOC(=S)Cl,0.0
FC1(SCl)OCC[SiH2]1,46.6
FSC1(Cl)OCC[SiH2]1,57.1
C=C[SiH2]C(O)(Cl)SF,64.3